[R]C(CO)Cc1ccc(Cl)cc1 (loss of formaldehyde): calculated barriers against R (gas phase, no zero-point energy; products apart; closed-shell steps only; lowest routes found; ±1 kcal/mol)

R = 4-fluorophenyl: OCC(Cc1ccc(Cl)cc1)c1ccc(F)cc1 → C=O.Fc1ccc(CCc2ccc(Cl)cc2)cc1

barrier, reaction energy (kcal/mol)
R = H, 93.0, 18.8
R = 4-pyridyl, 93.3, 19.1
R = cyclopropyl, 93.6, 20.2
R = 4-fluorophenyl, 94.8, 19.4
R = methylthio, 95.6, 22.1